Computed reactions, easiest found (gas phase, no zero-point energy; relative to the pair in contact; products in contact; ±2 kJ/mol)

{
  "reactant": "C=[N+]([O-])[O-].N#CCS",
  "reactions_kj_mol": [
    {
      "product": "C=[N+]([O-])O.N#CC[S-]",
      "barrier": 8,
      "reaction_energy": -13,
      "type": "hydrogen transfer between molecules"
    },
    {
      "product": "N=C(C[S-])C[N+](=O)[O-]",
      "barrier": 102,
      "reaction_energy": -25,
      "type": "addition"
    },
    {
      "product": "N#CCC[N+](=O)[O-].[SH-]",
      "barrier": 147,
      "reaction_energy": -57,
      "type": "substitution at carbon"
    },
    {
      "product": "C#N.C=[N+]([O-])OC[S-]",
      "barrier": 237,
      "reaction_energy": 77
    },
    {
      "product": "C=N[O-].N#CC[SH]=O",
      "barrier": 261,
      "reaction_energy": 53,
      "type": "substitution at oxygen"
    }
  ]
}